Easiest reactions found, calculated (electronic energies, gas phase; relative to separate molecules; products in contact; from a machine-learned potential, ±2 kJ/mol)

**C[C+]1CCC(CN)C1**
* C[C@H]1CC[C@H](C=[NH2+])C1, activation energy 46 kJ/mol   reaction energy -109 kJ/mol
* CC1CC[C+](CN)C1, activation energy 134 kJ/mol   reaction energy 20 kJ/mol
* C=[NH2+].CC1CC=CC1, activation energy 151 kJ/mol   reaction energy 18 kJ/mol

**B.C/N=C/c1ccc(N)cc1**
* B[C@@]1(/C=N/C)C=C[C@H](N)C=C1, activation energy 130 kJ/mol   reaction energy 48 kJ/mol